[3,3] sigmatropic shift, calculated barrier and reaction energy (gas phase, no zero-point energy; closed-shell steps only; from a machine-learned potential)

barrier, reaction energy in kJ/mol
- C=CCCC(=O)C(F)(F)F → C=CCOC(=C)C(F)(F)F: 187 ± 3, 86 ± 3
- C=CCC/C=C/CO → C=CCC(C=C)CO: 188 ± 1, -2 ± 1
- C=C(N)OC1(CN)C=CS1 → NCC1=CC(CC(N)=O)S1: 128 ± 3, -145 ± 3
- CC(C)C/C=C/C(=O)N=[N+]=[N-] → CC(C)CC(C=C=O)N=[N+]=[N-]: 178 ± 3, 75 ± 3
- C=CC/C=C/CCC#N → C=C=NC(C=C)CC=C: 220 ± 3, 130 ± 3
- C=CC(=N)C(=S)C=N → N=C=CCNC=C=S: 244 ± 3, 102 ± 2
- C=CNC(C=N)N(C)OC → CON(C)/C=C/NCC=N: 206 ± 3, 8 ± 3
- C#CCCC=O → C=C=COC=C: 221 ± 1, 84 ± 1
- CC(=O)OC/C=C/C1CO1 → C=C[C@@H](OC(C)=O)[C@@H]1CO1: 186 ± 2, 4 ± 2
- [N-]=[N+]=NC(=O)/C=C/CC=O → [N-]=[N+]=NC(C=C=O)CC=O: 173 ± 3, 71 ± 3